Computed reactant, transition state and product (electronic energies, gas phase; machine-learned potential, ±0.6 kcal/mol)

CC(=O)C1=NCCO1 → C=C([O-])C1=[NH+]CCO1 ([1,4] hydrogen shift)

15
reactant, positions in Å
O -0.15 0.55 1.41
C 0.19 -0.05 0.26
N -0.57 0.04 -0.75
C -1.70 0.87 -0.33
C -1.42 1.19 1.15
C 1.49 -0.81 0.26
C 1.85 -1.52 -1.01
O 2.19 -0.82 1.25
H -2.63 0.31 -0.47
H -1.75 1.76 -0.95
H -1.31 2.25 1.35
H -2.16 0.77 1.83
H 1.85 -0.81 -1.84
H 2.82 -1.99 -0.90
H 1.08 -2.26 -1.24

15
transition state, 53 kcal/mol above the reactant
O -0.27 0.32 1.53
C 0.39 -0.07 0.47
N -0.15 0.20 -0.68
C -1.50 0.74 -0.46
C -1.42 1.08 1.04
C 1.73 -0.78 0.36
C 1.70 -1.51 -0.87
O 2.62 -0.49 1.15
H -2.24 -0.03 -0.69
H -1.68 1.61 -1.08
H -1.22 2.13 1.21
H -2.29 0.76 1.61
H 0.60 -0.41 -1.37
H 2.65 -1.89 -1.21
H 0.86 -2.19 -0.99

15
product, 39 kcal/mol relative to the reactant
O -0.17 0.32 1.39
C 0.42 -0.10 0.30
N -0.27 0.19 -0.78
C -1.58 0.72 -0.45
C -1.37 1.05 1.03
C 1.77 -0.75 0.36
C 1.93 -1.69 -0.64
O 2.51 -0.36 1.29
H -2.36 -0.03 -0.61
H -1.81 1.61 -1.05
H -1.16 2.10 1.20
H -2.17 0.71 1.67
H 0.07 -0.08 -1.69
H 2.84 -2.27 -0.70
H 1.12 -1.94 -1.31

Changing bonds at start, saddle and product (Å; atoms numbered as listed): C7–H13 1.09, 1.63, 2.67; N3–H13 2.79, 1.19, 1.01


CCB1CCC(SC)=CO1 → C=C/C(=C\OBCC)SC

23
reactant, positions in Å
C -3.60 1.00 -0.35
C -2.61 0.08 -1.06
B -1.17 0.01 -0.44
C 0.05 -0.75 -1.07
C 1.00 -1.28 0.01
C 1.22 -0.23 1.06
S 2.66 -0.24 2.07
C 3.92 0.19 0.84
C 0.27 0.67 1.34
O -0.96 0.69 0.74
H -4.57 0.99 -0.83
H -3.24 2.03 -0.35
H -3.72 0.71 0.69
H -3.00 -0.94 -1.10
H -2.51 0.37 -2.12
H -0.26 -1.54 -1.76
H 0.59 -0.01 -1.67
H 1.95 -1.59 -0.41
H 0.58 -2.17 0.49
H 3.71 1.17 0.42
H 3.97 -0.56 0.05
H 4.87 0.21 1.37
H 0.38 1.44 2.09

23
transition state, 49 kcal/mol above the reactant
C -3.54 -0.14 0.17
C -2.41 -0.27 -0.85
B -0.98 -0.00 -0.20
C 0.28 -0.25 -1.33
C 0.75 -0.73 -0.08
C 1.29 0.26 0.87
S 2.77 0.02 1.75
C 3.99 0.16 0.43
C 0.44 1.31 1.07
O -0.76 1.26 0.53
H -4.52 -0.25 -0.29
H -3.52 0.84 0.66
H -3.45 -0.89 0.95
H -2.43 -1.26 -1.30
H -2.56 0.45 -1.66
H 0.03 -0.97 -2.09
H 0.62 0.72 -1.65
H 0.93 -1.78 0.11
H -0.79 -0.90 0.67
H 3.96 1.15 -0.01
H 3.82 -0.60 -0.34
H 4.96 -0.02 0.88
H 0.66 2.15 1.71

23
product, 31 kcal/mol relative to the reactant
C -4.08 -0.15 0.37
C -2.84 0.30 -0.40
B -1.51 0.22 0.42
C 0.83 -0.79 -1.60
C 1.29 -0.94 -0.36
C 1.52 0.16 0.60
S 3.00 0.13 1.55
C 4.23 0.22 0.23
C 0.64 1.14 0.86
O -0.60 1.23 0.31
H -4.96 -0.17 -0.26
H -4.28 0.52 1.21
H -3.94 -1.15 0.79
H -2.70 -0.36 -1.26
H -2.98 1.30 -0.82
H 0.70 -1.64 -2.25
H 0.58 0.19 -1.99
H 1.57 -1.93 -0.00
H -1.27 -0.69 1.16
H 4.14 1.16 -0.31
H 4.12 -0.62 -0.46
H 5.20 0.16 0.71
H 0.88 1.95 1.54

Bond lengths, start to saddle to product (Å; atoms in order): B3–C4 1.57, 1.70, 3.26; C5–H19 1.09, 1.72, 2.98; B3–H19 2.95, 1.27, 1.20


CO[C@@]1([C@H](C)[SiH3])CCO1 → C/C=C(/CCO[SiH3])OC

23
reactant, positions in Å
C 2.47 0.64 0.16
O 1.63 -0.11 -0.70
C 0.26 0.11 -0.47
C -0.20 -0.36 0.90
C 0.40 -1.72 1.26
Si -2.08 -0.51 0.98
C -0.21 1.48 -1.00
C -0.81 0.67 -2.15
O -0.45 -0.58 -1.51
H 3.48 0.47 -0.18
H 2.25 1.71 0.09
H 2.38 0.33 1.20
H 0.10 0.39 1.64
H 0.16 -2.45 0.49
H 0.01 -2.08 2.21
H 1.49 -1.67 1.34
H -2.51 -1.80 0.41
H -2.77 0.59 0.27
H -2.49 -0.47 2.40
H 0.60 2.16 -1.27
H -0.94 1.99 -0.38
H -1.89 0.74 -2.29
H -0.30 0.78 -3.11

23
transition state, 35 kcal/mol above the reactant
C 2.62 0.03 -0.31
O 1.36 -0.36 -0.85
C 0.33 0.28 -0.25
C -0.13 -0.06 1.04
C 0.52 -1.18 1.84
Si -1.95 -0.77 0.31
C -0.13 1.57 -0.91
C -1.14 0.91 -1.84
O -1.11 -0.42 -1.32
H 3.36 -0.56 -0.85
H 2.80 1.09 -0.48
H 2.68 -0.18 0.75
H -0.45 0.80 1.62
H 0.89 -1.95 1.17
H -0.22 -1.63 2.50
H 1.34 -0.82 2.45
H -1.94 -2.21 -0.04
H -3.10 0.08 -0.10
H -2.33 -0.89 1.77
H 0.69 2.09 -1.40
H -0.59 2.23 -0.17
H -2.15 1.34 -1.80
H -0.80 0.89 -2.87

23
product, -26 kcal/mol relative to the reactant
C 2.77 0.64 -0.65
O 1.66 -0.24 -0.65
C 0.62 0.20 0.15
C 0.53 -0.18 1.43
C 1.51 -1.07 2.13
Si -3.23 -0.66 -0.27
C -0.38 1.04 -0.57
C -1.11 0.26 -1.66
O -1.85 -0.83 -1.13
H 3.51 0.22 -1.32
H 2.49 1.64 -1.00
H 3.20 0.72 0.36
H -0.33 0.17 1.98
H 2.26 -1.44 1.44
H 1.00 -1.92 2.57
H 2.01 -0.54 2.94
H -3.85 -1.99 -0.20
H -4.13 0.31 -0.94
H -2.98 -0.16 1.10
H 0.11 1.89 -1.05
H -1.10 1.45 0.15
H -1.77 0.93 -2.21
H -0.38 -0.16 -2.35

Bond lengths, start to saddle to product (Å; atoms in order): C3–O9 1.43, 1.93, 2.97; C4–Si6 1.89, 2.09, 4.15; Si6–O9 2.98, 1.87, 1.63